Computed reactions and their energies (electronic energies, gas phase; ±0.6 kcal/mol)

reaction, reaction energy (kcal/mol)
C#CC1CN1C(=O)OC -> COC1=NCC=C=CO1 | +12.4
C#CC1CN1C(=O)OC -> COC=C=CCN=C=O | -9.7
C#CC1CN1C(=O)OC -> C#CC(=C)/N=C(\O)OC | -4.8
C#CC1CN1C(=O)OC -> C#C/C(C)=N\C(=O)OC | -18.5
C#CC1CN1C(=O)OC -> C=C1[C@H]2[C@@H]1N2C(=O)OC | +19.5
C#CC1CN1C(=O)OC -> C=C=C/C=N\C(=O)OC | -18.8